Calculated reactions (electronic energies, gas phase; relative to separate molecules; closed-shell steps only)

ON=C=C1CCOO1
→ O=C(C#[N+]O)CC[O-]: barrier 9 ± 2 kcal/mol
→ O=CCC(=O)/C=N\O: barrier 14 ± 2 kcal/mol
→ N#CC1(O)CCOO1: barrier 26 ± 2 kcal/mol

* * *

CC[C@H]1[C@@H](F)[C@@]1(C)[C@H](C)S
→ C/C=C/[C@@H](F)[C@@H](C)[C@H](C)S: barrier 68 ± 2 kcal/mol

* * *

CS/C(S)=C/Cl.O=C=CCC=O
→ CSC(=S)C(Cl)C(=O)CCC=O: barrier 18 ± 1 kcal/mol
→ CS[C@](S)(CCl)[C@@H]1C=COC1=O: barrier 34 ± 1 kcal/mol

* * *

CC1(O)CP1.CN1BC1C#N
→ CN1B[C@H]1C(=N)[C@H]1P[C@@]1(C)O: barrier 85 ± 1 kcal/mol

* * *

C[C@H]1C[C@]2(CCN2)C1(C)C
→ C=CC.CC(C)=C1CCN1: barrier 69 ± 2 kcal/mol
→ CC(C)C(C)CC1=NCC1: barrier 87 ± 1 kcal/mol

* * *

CCC(OC)OCN
→ C=N.CCC(O)OC: barrier 56 ± 1 kcal/mol
→ CCC=O.COCN: barrier 57 ± 1 kcal/mol
→ C/C=C\OCN.CO: barrier 66 ± 1 kcal/mol
→ C.CCC(=O)OCN: barrier 107 ± 1 kcal/mol
→ COCC(C)OCN: barrier 109 ± 1 kcal/mol

* * *

CC1=C(CS)NO1.S=C1CCP1
→ C=C1ON[C@]1(CS)[C@@]1(S)CCP1: barrier 13 ± 1 kcal/mol
→ C[C@]1(S[C@H]2CCP2)ON/C1=C\S: barrier 22 ± 1 kcal/mol

* * *

CCC1CB(C)O1
→ C=CCC.CB=O: barrier 35 ± 1 kcal/mol
→ CCC1=[O+][BH-](C)C1: barrier 62 ± 1 kcal/mol
→ CB1CCC(C)O1: barrier 66 ± 1 kcal/mol
→ C=BOC(C)CC: barrier 75 ± 1 kcal/mol

* * *

CN[C@H]1C=CS[C@@H](C)C1=C=O
→ CC=C=C=O.CN/C=C/C=S: barrier 38 ± 1 kcal/mol
→ C/C=C1/C(=O)[C@H](C=S)[C@@H]1NC: barrier 42 ± 1 kcal/mol
→ C=CC(=C=O)C(CC=S)NC: barrier 58 ± 1 kcal/mol
→ C[C@@H]1SC[C@H]2[C@@H](C1=C=O)N2C: barrier 75 ± 1 kcal/mol

* * *

CC1=C2[C@H](SN=S)[C@@]12C
→ CC1=C(C)C1=CSN=S: barrier 30 ± 2 kcal/mol

* * *

CS[C@H]1[C@@H](S)C[C@H]1N=O
→ CS[C@H]1[C@@H]2C[C@H]1N(O)S2: barrier 53 ± 1 kcal/mol
→ CS[C@@H]1/C(=N\O)C[C@@H]1S: barrier 62 ± 1 kcal/mol
→ CSCC(CC=S)N=O: barrier 66 ± 1 kcal/mol

* * *

C=CNC=C=C(S)NC
→ C=CN/C=C/C(=S)NC: barrier 25 ± 1 kcal/mol
→ CN/C(S)=C1/C=[NH+][CH-]C1: barrier 28 ± 1 kcal/mol
→ C=C/N=C/C=C(/S)NC: barrier 49 ± 1 kcal/mol
→ CNC(=S)C1=CNCC1: barrier 51 ± 2 kcal/mol
→ C=CNCC#CS.C=N: barrier 57 ± 1 kcal/mol
→ CN/C(S)=C1/C=NCC1: barrier 73 ± 1 kcal/mol